Loss of methylamine, calculated (electronic energies, gas phase; products apart; closed-shell steps only; machine-learned potential, ±0.6 kcal/mol)

(barrier, reaction energy; kcal/mol)
- CNC(=O)S → CN.O=C=S: 36.6, 4.3
- CNC(C)(N)CCN → CC(=N)CCN.CN: 50.4, 15.0
- CNC(N)N(C)O → CN.CN(O)C=N: 53.5, 12.9
- CNC(CP)CS → CN.P/C=C/CS: 62.1, 19.9
- CNC(C)(N)CCN → C/C(N)=C/CN.CN: 71.8, 15.1
- CC(C)(Cl)C(C)(S)CN → CC(=S)C(C)(C)Cl.CN: 73.0, 20.7
- C[C@@](O)(Cl)[C@@](C)(S)CN → CC(=S)C(C)(O)Cl.CN: 76.6, 21.8
- COC(N)(CN)C(C)(C)O → CN.COC(=N)C(C)(C)O: 95.9, 10.1
- CC[SiH](F)CN → CN.F[SiH]1CC1: 99.3, 43.4
- NC/C(O)=C(\F)Cl → CN.O=C=C(F)Cl: 100.3, 39.2